Lowest calculated barriers found (gas phase, no zero-point energy; products apart)

**NC1CSCS1**

| product | barrier (kcal/mol) | reaction energy (kcal/mol) | kind |
|---|---|---|---|
| N/C=C\SCS | 48.2 ± 0.5 | 14.3 ± 0.4 |  |
| N=CCSCS | 52.1 ± 0.4 | 17.5 ± 0.4 |  |
| N/C=C/SCS | 53.4 ± 0.4 | 16.9 ± 0.4 |  |
| C1=CSCS1.N | 67.8 ± 0.4 | 17.0 ± 0.4 | loss of ammonia |
| NCC1SCS1 | 75.9 ± 0.4 | 16.5 ± 0.4 |  |
| C=C(N)SCS | 81.3 ± 0.4 | 16.3 ± 0.4 |  |


**C#CC1CSCS1**

| product | barrier (kcal/mol) | reaction energy (kcal/mol) | kind |
|---|---|---|---|
| C=C=CCSC=S | 47.5 ± 0.5 | 6.9 ± 0.5 |  |
| C#CC=C.C1SS1 | 60.4 ± 2.1 | 32.6 ± 0.5 |  |
| C#CC(=C)SCS | 73.6 ± 0.5 | 15.5 ± 0.5 |  |